Calculated reactions, lowest barriers found (gas phase, no zero-point energy; reactants and products apart; machine-learned potential)

From C=C1NN(C)[C@](N)(F)[C@@H]1C
→ C=C1NN(C)C(=N)C1C.F: activation energy 28.6 ± 0.7 kcal/mol; reaction energy 10.3 ± 0.7 kcal/mol
→ C=N[C@](N)(F)[C@H](C)C(C)=N: activation energy 51.9 ± 0.7 kcal/mol; reaction energy -15.7 ± 0.7 kcal/mol
→ C=C(NNC)C(C)C(=N)F: activation energy 58.3 ± 0.7 kcal/mol; reaction energy 14.3 ± 0.8 kcal/mol
→ C[C@@H]1[C@H]2CN2N(C)[C@]1(N)F: activation energy 73.5 ± 0.7 kcal/mol; reaction energy 14.5 ± 0.7 kcal/mol
→ C=C1[NH2+]N(C)C(N)(F)[C-]1C: activation energy 81.2 ± 0.7 kcal/mol; reaction energy 51.2 ± 0.7 kcal/mol
→ C=N[C@](N)(F)[C@H](C)C(=C)N: activation energy 83.7 ± 0.7 kcal/mol; reaction energy -10.1 ± 0.7 kcal/mol
→ C=C(CC)NN(C)C(=N)F: activation energy 87.9 ± 0.8 kcal/mol; reaction energy 8.2 ± 0.7 kcal/mol
→ C[C@H]1[C@@](N)(F)N2C[C@@]1(C)N2: activation energy 102.2 ± 0.8 kcal/mol; reaction energy 11.3 ± 0.7 kcal/mol

From CC/C=C/N.FP1CN1
→ CC/C=C/NP(F)NC: activation energy 49.0 ± 0.6 kcal/mol; reaction energy -40.0 ± 0.6 kcal/mol
→ CC[C@H](CN)[C@H]1NP1F: activation energy 88.2 ± 0.9 kcal/mol; reaction energy -21.5 ± 0.6 kcal/mol

From C/C(C#N)=C/O.C1=C(C2CC2)C1
→ C=C(C#N)C(O)C1(C2CC2)CC1: activation energy 23.6 ± 0.8 kcal/mol; reaction energy -40.9 ± 0.8 kcal/mol

From CC#CC(=C=C=S)C(C)O
→ CC1=C=C(C(C)O)C#CS1: activation energy 39.5 ± 0.7 kcal/mol; reaction energy 36.3 ± 0.7 kcal/mol
→ CC#C[C@]1(C=C=S)O[C@@H]1C: activation energy 43.8 ± 2.1 kcal/mol; reaction energy 5.7 ± 0.7 kcal/mol
→ CC#CC#CC=S.CC=O: activation energy 47.2 ± 0.7 kcal/mol; reaction energy 16.4 ± 0.7 kcal/mol
→ CC=C=C=C=C=S.CC=O: activation energy 47.2 ± 0.7 kcal/mol; reaction energy 18.4 ± 0.7 kcal/mol
→ C=C=C=C(C=C=S)C(C)O: activation energy 59.5 ± 0.7 kcal/mol; reaction energy 1.5 ± 0.7 kcal/mol
→ CC#CC1=C=C(S)OC1C: activation energy 65.0 ± 0.7 kcal/mol; reaction energy 18.9 ± 0.7 kcal/mol
→ C/C=C1/OC(C)C1=C=C=S: activation energy 80.9 ± 0.8 kcal/mol; reaction energy -6.1 ± 0.7 kcal/mol
→ CC1=C=C(C=C=S)C(C)O1: activation energy 95.6 ± 0.7 kcal/mol; reaction energy 7.8 ± 0.7 kcal/mol

From CCC(O)CC(=S)CN
→ C=C(S)CN.CCC=O: activation energy 35.4 ± 0.6 kcal/mol; reaction energy 17.0 ± 0.6 kcal/mol
→ CC/C=C/C(=S)CN.O: activation energy 61.6 ± 0.6 kcal/mol; reaction energy 11.9 ± 0.6 kcal/mol
→ C=N.CCC(O)CC=S: activation energy 71.7 ± 2.1 kcal/mol; reaction energy 27.0 ± 0.6 kcal/mol
→ CC[C@H]1C[C@H](CN)SO1: activation energy 78.2 ± 0.7 kcal/mol; reaction energy 3.1 ± 0.6 kcal/mol
→ CC.NCC(=S)CC=O: activation energy 89.8 ± 0.6 kcal/mol; reaction energy 15.0 ± 0.6 kcal/mol

From C=C1SCC=CC1O
→ C=C[C@H]1CC(=S)[C@@H]1O: activation energy 48.3 ± 0.6 kcal/mol; reaction energy 17.2 ± 0.6 kcal/mol
→ CC1=[S+]CC=CC1[O-]: activation energy 53.8 ± 0.6 kcal/mol; reaction energy 47.3 ± 0.6 kcal/mol
→ C=C1C=CC=CS1.O: activation energy 60.2 ± 0.6 kcal/mol; reaction energy 0.7 ± 0.6 kcal/mol
→ O[C@H]1[C@H]2[C@@H]3CS[C@@]21C3: activation energy 67.5 ± 2.1 kcal/mol; reaction energy 52.4 ± 0.6 kcal/mol
→ O[C@H]1[C@@H]2[C@H]3CS[C@]21C3: activation energy 70.7 ± 2.1 kcal/mol; reaction energy 54.1 ± 0.6 kcal/mol
→ C=C/C=C(/O)C(=C)S: activation energy 72.6 ± 0.6 kcal/mol; reaction energy 10.6 ± 0.6 kcal/mol
→ CC1=[S+][CH-]C=CC1O: activation energy 73.5 ± 2.1 kcal/mol; reaction energy 15.9 ± 0.6 kcal/mol
→ C=C1C=C=CCS1.O: activation energy 81.5 ± 0.6 kcal/mol; reaction energy 43.0 ± 0.6 kcal/mol
→ C=CCSC(=C)C=O: activation energy 95.5 ± 0.6 kcal/mol; reaction energy 10.6 ± 0.6 kcal/mol